Isomers, calculated energies in kcal/mol (electronic energies, gas phase; best shapes found; ±0.6 kcal/mol)

C1=NN2CCCC2C1 < C1=NN[C@@H]2CC[C@@H]2C1 < [N-]=[N+]=CCC1CCC1
0.0, 16.5, 34.0